Isomers by computed energy, kcal/mol (electronic energies, gas phase; best shapes found; machine-learned potential, ±0.8 kcal/mol)

C[C@@H](C[SiH3])[C@H]1OCCO[C@@H]1C  0.0
C[C@@H](C[SiH3])C[C@@H](C)OCC=O  6.7
C=CO[C@H](C)[C@H](O)[C@@H](C)C[SiH3]  8.4
C=C[C@H](OCCO)[C@@H](C)C[SiH3]  17.4